Calculated relative energies of isomers, kJ/mol (gas phase, electronic energies; best shapes found; ±2 kJ/mol)

| isomer | energy |
|---|---|
| ClC1CC(=C(Br)Br)C1 | 0 |
| C=CC(=C)C(Cl)(Br)Br | 25 |
| Cl/C(Br)=C1/CC1CBr | 56 |
| Cl[C@@]1(Br)C[C@@]12C[C@H]2Br | 89 |
| ClC(Br)(Br)[C@]12C[C@H]1C2 | 109 |